Computed reactions, easiest found (electronic energies, gas phase; products apart)

From C=C(O/C=C\F)C(N)(F)CC

| product | barrier (eV) | reaction energy (eV) |
|---|---|---|
| C=C(O/C=C\F)C(=N)CC.F | 1.64 ± 0.03 | 0.45 ± 0.03 |
| C#CC(N)(F)CC.O=CCF | 2.73 ± 0.03 | 0.99 ± 0.03 |
| C/C(O/C=C\F)=C(/N)F.C=C | 2.81 ± 0.03 | 1.33 ± 0.03 |
| CC[C@@](N)(F)C1=[O+][CH-][C@@H](F)C1 | 2.92 ± 0.03 | 0.89 ± 0.03 |
| CCC(N)(F)C(=O)C/C=C\F | 3.00 ± 0.03 | -1.02 ± 0.03 |
| C=C1O[C@@H](CF)[C@H](C)[C@]1(N)F | 4.20 ± 0.04 | -1.04 ± 0.03 |

From CC(C)CPCl

| product | barrier (eV) | reaction energy (eV) |
|---|---|---|
| C=C(C)C.PCl | 2.29 ± 0.02 | 1.19 ± 0.02 |
| CC(C)C=P.Cl | 2.72 ± 0.02 | 1.53 ± 0.02 |
| CC1CPC1.Cl | 3.22 ± 0.02 | 1.35 ± 0.02 |
| CC(C)PCCl | 3.59 ± 0.02 | 0.73 ± 0.02 |
| CC(C)(C)PCl | 4.60 ± 0.09 | -0.06 ± 0.02 |